Calculated start, saddle point and product (gas phase, no zero-point energy; from a machine-learned potential, ±0.7 kcal/mol)

C[C@H]1C[C@@H](C#CCl)[C@@H](C)C1 → C=CCC(C)CC=C=CCl

Start (Å)
C -0.265 -0.928 -2.264
C 0.429 -1.170 -0.930
C -0.559 -1.129 0.257
C 0.133 -0.317 1.353
C -0.793 0.220 2.425
C 0.891 0.749 0.538
C -0.011 1.782 0.023
C -0.765 2.611 -0.425
Cl -1.778 3.741 -1.046
C 1.491 -0.091 -0.603
H -0.733 0.057 -2.271
H -1.043 -1.672 -2.439
H 0.441 -0.975 -3.092
H 0.915 -2.146 -0.966
H -1.471 -0.606 -0.043
H -0.849 -2.122 0.598
H 0.903 -0.941 1.818
H -1.580 0.829 1.979
H -1.263 -0.594 2.977
H -0.252 0.842 3.139
H 1.664 1.232 1.137
H 1.752 0.514 -1.470
H 2.405 -0.558 -0.235

Saddle point (Å), 54.7 kcal/mol above the start
C -0.328 -0.891 -2.117
C 0.481 -1.284 -0.885
C -0.392 -1.322 0.388
C 0.022 -0.265 1.400
C -1.005 0.397 2.102
C 1.102 0.842 0.255
C 0.242 1.827 -0.216
C -0.884 2.284 0.194
Cl -1.912 3.582 -0.177
C 1.617 -0.301 -0.600
H -0.760 0.103 -2.000
H -1.141 -1.598 -2.284
H 0.302 -0.886 -3.007
H 0.910 -2.272 -1.066
H -1.438 -1.150 0.122
H -0.347 -2.304 0.862
H 0.901 -0.505 1.992
H -1.230 1.578 1.124
H -2.029 0.074 1.965
H -0.786 0.901 3.034
H 1.861 1.251 0.921
H 2.070 0.071 -1.518
H 2.403 -0.804 -0.033

Product (Å), 13.7 kcal/mol from the start
C -0.233 -0.785 -1.995
C 0.472 -0.941 -0.652
C -0.532 -1.170 0.485
C 0.131 -1.475 1.790
C 0.017 -0.735 2.891
C 0.891 1.600 -0.264
C -0.359 1.979 -0.343
C -1.594 2.386 -0.433
Cl -2.320 2.793 -1.961
C 1.446 0.203 -0.365
H -0.925 0.056 -1.995
H -0.803 -1.684 -2.231
H 0.490 -0.624 -2.795
H 1.093 -1.842 -0.709
H -1.180 -0.300 0.595
H -1.173 -2.009 0.199
H 0.759 -2.360 1.814
H -2.266 2.480 0.406
H -0.596 0.157 2.905
H 0.527 -1.002 3.806
H 1.629 2.382 -0.108
H 2.207 0.218 -1.148
H 1.978 -0.000 0.568

Bond lengths, start to saddle to product (Å; atoms in order): C4–C6 1.54, 1.92, 3.78; C5–H18 1.09, 1.55, 4.66; C8–H18 3.10, 1.22, 1.08